Lowest calculated barriers found (gas phase, no zero-point energy; products apart; closed-shell steps only; machine-learned potential)

product, barrier, reaction energy (kcal/mol)

COC1=NN(Cl)O1
COC(=O)/N=N/Cl	5.6 ± 0.5	-52.3 ± 0.5
COC#N.O=NCl	54.8 ± 0.5	-15.7 ± 0.5


C[C@@]12BN[C@]1(C)[C@@H]2S
C[C@H]1BN[C@]1(C)C=S	50.9 ± 0.6	-14.1 ± 0.6
C[C@@H]1[C@H]2SBN[C@@]12C	52.1 ± 0.6	-46.8 ± 0.6


CCC(N)CSC(=N)NC
CCC(N)CS/C(N)=N\C	47.5 ± 0.7	+1.2 ± 0.7
CCC(N)CS.CN=C=N	59.0 ± 0.7	+24.4 ± 0.7
CC[C@@H]1CS[C@@](N)(NC)N1	62.0 ± 0.7	-1.5 ± 0.7
CC/C=C/SC(=N)NC.N	68.0 ± 0.7	+14.7 ± 0.7
CCC(CS)NC(=N)NC	103.5 ± 2.1	-0.2 ± 0.7


C=N/C(=C/CS)CC
CC/C(=N/C)C1CS1	50.3 ± 0.6	-3.5 ± 0.6
C=N/C(=C/C)CCS	52.3 ± 2.1	-0.1 ± 0.6
C=C/C(CC)=N\CS	58.4 ± 2.1	-1.4 ± 0.6
C=N[C@@H](CC)[C@@H]1CS1	61.2 ± 0.6	-0.9 ± 0.6
C=C.CN=C=CCS	64.1 ± 0.6	+34.0 ± 0.6


C#CC1(O)CCO1
C#CC(=O)CCO	39.9 ± 0.3	-16.4 ± 0.3
C#CC(=C)O.C=O	54.9 ± 0.3	+13.0 ± 0.3
C#CC(=O)O.C=C	55.2 ± 0.3	-6.1 ± 0.3
OC1=C=COCC1	55.3 ± 0.3	-1.1 ± 0.3
C=C=C(O)CC=O	58.1 ± 0.3	-15.7 ± 0.3


CCBC(S)(CC)C(C)C
CCBCCC(S)C(C)C	75.1 ± 0.7	-1.2 ± 0.7